Computed activation energies (electronic energies, gas phase; relative to separate molecules; closed-shell steps only; machine-learned potential)

reaction, barrier (kcal/mol)
CC1OCN1S.S=CC1=CCC1 -> C[C@@H]1OCN1S[C@@H]1CC[C@H]1C=S | 36.1 ± 0.8
CC1OCN1S.S=CC1=CCC1 -> C=C1OCN1S.S=CC1CCC1 | 39.7 ± 2.2
CC1OCN1S.S=CC1=CCC1 -> C[C@@H]1O[C@H]([C@H]2CC/C2=C/S)N1S | 44.5 ± 0.8
CCN=C=S.NC1CCN1S -> CC/N=C(/S)NC1CCN1S | 35.1 ± 0.8
CC(=O)CN1NS1.CCB1CO1 -> CCB1NN(CC(C)=O)SCO1 | 26.3 ± 1.0
CC(=O)CN1NS1.CCB1CO1 -> CCB(O)C[N+]1(CC(C)=O)[N-]S1 | 28.5 ± 0.9
COC(C)(CN)CC=N -> C=CN.CO/C(C)=C/N | 62.8 ± 0.7
COC(C)(CN)CC=N -> C=C(CN)OC.C=CN | 67.3 ± 0.6
COC(C)(CN)CC=N -> C/C(=C/N)CC=N.CO | 68.5 ± 0.6
COC(C)(CN)CC=N -> COC(C)(/C=C\N)CN | 70.6 ± 0.6
COC(C)(CN)CC=N -> C=C(CN)CC=N.CO | 71.1 ± 0.6
COC(C)(CN)CC=N -> C=O.CC(CN)CC=N | 88.7 ± 2.1
COC(C)(CN)CC=N -> C#N.COC(C)(C)CN | 101.8 ± 0.7
Clc1ccc(N2C=CNC=C2)cc1 -> Clc1ccc([N+]2=CCN=C[CH-]2)cc1 | 75.4 ± 2.2
CCCC(=O)Cl.CNCF -> CCCC(=O)N(C)CF.Cl | 17.7 ± 0.7
CCCC(=O)Cl.CNCF -> CCCC(O)(Cl)CNCF | 82.6 ± 0.7
C=C(C)c1cnon1.ON=C1SS1 -> CC(C)(c1cnon1)C1(N=O)SS1 | 35.7 ± 0.9
CC(C)N1C=CNC=C1 -> CC(C)N1C=CN[C]C1 | 56.4 ± 0.7
CC(C)N1C=CNC=C1 -> C1=CNCC=N1.C=CC | 57.5 ± 0.7
CC(C)N1C=CNC=C1 -> CC(C)N1[C]CNC=C1 | 59.6 ± 0.6
CC(C)N1C=CNC=C1 -> CC(C)[N+]1=CCN=C[CH-]1 | 75.2 ± 2.1
CC(C)N1C=CNC=C1 -> C#C.CC(C)/N=C/C=N | 77.8 ± 0.6